Computed activation energies (gas phase, electronic energies; relative to separate molecules; closed-shell steps only)

# NOC1=C2CC21.O=C[SiH]1NN1

| product | barrier (kcal/mol) |
|---|---|
| NOC1=CCC1[Si]1(C=O)NN1 | 4.8 ± 0.8 |
| NO[C@]1([C@@H](O)[SiH]2NN2)C2=C[C@H]21 | 20.7 ± 0.8 |

# N[C@H]1CC[C@H](C(F)(F)F)C1=O

| product | barrier (kcal/mol) |
|---|---|
| F.NC1CCC(=C(F)F)C1=O | 70.7 ± 0.8 |
| NC1CCC(C(F)(F)F)=C1O | 78.4 ± 0.8 |
| NC1=C(O)C(C(F)(F)F)CC1 | 83.0 ± 0.8 |
| N=CCCCC(F)(F)F.[C-]#[O+] | 90.9 ± 0.8 |
| O=C1NCCCC1C(F)(F)F | 97.7 ± 0.8 |

# CCC(=C=NO)C=S

| product | barrier (kcal/mol) |
|---|---|
| CCC1=CS/C1=N\O | 18.1 ± 0.6 |

# CC(C)[C@H]1CC[C@@H](C#N)C1=O

| product | barrier (kcal/mol) |
|---|---|
| CC(C)C1CCC(C#N)=C1O | 70.2 ± 0.8 |
| CC(C)[C@H]1CC[C@]2(C=N2)C1=O | 79.2 ± 2.2 |
| CC(C)CCCC(=C=O)C#N | 80.2 ± 0.8 |
| C=CC(C(=O)C=C=N)C(C)C | 90.8 ± 0.8 |
| CC(C)C(C=O)C/C=C\C#N | 95.2 ± 2.1 |
| C=CC(C#N)/C(O)=C\C(C)C | 100.2 ± 2.1 |

# C=C(C)[C@H]1CC[C@@H](C(C)C)C1=O

| product | barrier (kcal/mol) |
|---|---|
| CC(C)=C1CCC(C(C)C)C1=O | 75.9 ± 0.5 |
| CC1=C2CC[C@@H](C(C)C)[C@H]2OC1 | 78.3 ± 2.1 |
| C[C@H]1CC(C)(C)[C@@H]2CC[C@H]1C2=O | 109.5 ± 0.5 |

# O=C1CCCC1C(F)(F)F

| product | barrier (kcal/mol) |
|---|---|
| F.O=C1CCCC1=C(F)F | 70.7 ± 0.7 |
| OC1=C(C(F)(F)F)CCC1 | 73.7 ± 0.7 |
| OC1=CCCC1C(F)(F)F | 76.2 ± 0.7 |
| O=C=CCCCC(F)(F)F | 89.0 ± 0.7 |
| CCCC(=C=O)C(F)(F)F | 89.1 ± 0.7 |
| O=CCC/C=C/C(F)(F)F | 90.7 ± 0.7 |
| O=CCC/C=C\C(F)(F)F | 92.6 ± 2.1 |
| C=CC/C(O)=C\C(F)(F)F | 95.2 ± 2.1 |
| C=CC/C(O)=C/C(F)(F)F | 95.3 ± 2.1 |
| O=C1CCCC(F)C1(F)F | 100.4 ± 0.7 |